Loss of carbon monoxide: 6 computed examples (gas phase, no zero-point energy; products apart; closed-shell steps only)

(reaction energy, barrier; kcal/mol)
N=C1C(=O)CC1=C=O | N=C=C=CC=O.[C-]#[O+] | +22.4 ± 0.6 | 74.7 ± 0.6
O=C(F)C[C@H]1CCN[C@@H]1S | FC[C@H]1CCN[C@@H]1S.[C-]#[O+] | +20.0 ± 0.7 | 96.0 ± 0.7
CCC(C)C(O)=C=O | CCC(C)C=O.[C-]#[O+] | -18.9 ± 0.3 | 59.8 ± 0.3
C=C(C)C(F)(Cl)C(=O)SCC | CCSC/C(C)=C(\F)Cl.[C-]#[O+] | +9.6 ± 0.8 | 72.5 ± 2.3
C/C=C/COC=O | C/C=C/CO.[C-]#[O+] | +12.4 ± 0.3 | 72.3 ± 0.3
O=C1O[C@H](F)[C@]1(Cl)Br | O=C(F)C(Cl)Br.[C-]#[O+] | -7.9 ± 0.6 | 70.2 ± 0.6